Calculated start, saddle point and product (gas phase, no zero-point energy; machine-learned potential, ±0.6 kcal/mol)

C=C=C(CCl)C(O)OC → CC#CCCl.COC=O

18
reactant, positions in Å
C -0.72 0.47 3.04
C -0.54 0.56 1.75
C -0.36 0.63 0.45
C -0.24 1.94 -0.24
Cl -1.60 2.18 -1.40
C -0.23 -0.62 -0.39
O -0.36 -1.80 0.33
O 1.00 -0.51 -1.04
C 1.14 -1.46 -2.10
H -1.72 0.42 3.45
H 0.11 0.44 3.72
H -0.27 2.77 0.46
H 0.67 1.98 -0.84
H -1.04 -0.65 -1.14
H 0.19 -1.73 1.12
H 1.05 -2.47 -1.72
H 0.38 -1.28 -2.86
H 2.13 -1.31 -2.52

18
transition state, 42.9 kcal/mol above the reactant
C -0.58 -0.30 2.58
C -0.54 0.74 1.66
C -0.47 1.07 0.46
C -0.34 2.20 -0.47
Cl -1.75 2.30 -1.57
C -0.34 -0.58 -0.40
O -0.55 -1.59 0.34
O 0.95 -0.38 -0.90
C 1.37 -1.49 -1.70
H -1.52 -0.45 3.11
H 0.30 -0.45 3.19
H -0.30 3.14 0.07
H 0.54 2.07 -1.09
H -1.11 -0.34 -1.14
H -0.54 -1.14 1.64
H 1.38 -2.40 -1.11
H 0.70 -1.61 -2.56
H 2.37 -1.25 -2.05

18
product, -4.1 kcal/mol relative to the reactant
C -0.65 -0.71 2.46
C -0.40 0.41 1.57
C -0.21 1.32 0.80
C 0.02 2.38 -0.16
Cl -1.47 2.73 -1.11
C -0.87 -0.99 -1.31
O -0.92 -1.97 -0.62
O 0.24 -0.47 -1.83
C 1.44 -1.17 -1.48
H -1.53 -0.53 3.07
H 0.20 -0.87 3.13
H 0.29 3.31 0.33
H 0.78 2.11 -0.88
H -1.73 -0.38 -1.60
H -0.81 -1.62 1.88
H 1.62 -1.08 -0.41
H 1.35 -2.23 -1.73
H 2.24 -0.71 -2.04

Bond lengths, start to saddle to product (Å; atoms in order): C3–C6 1.51, 1.86, 3.19; O7–H15 0.96, 1.37, 2.53; C1–H15 3.06, 1.26, 1.09